Hydrogen shift, calculated barrier and reaction energy (electronic energies, gas phase; closed-shell steps only)

barrier, reaction energy in kcal/mol
C[N+]1=C(S)C(F)C[BH2-]1>>CN1BC[C@@H](F)[C@H]1S  45 ± 1  -21 ± 1
CCC1=C(C)N(N)CCN1>>CCC1=C(C)N(N)[CH-]C[NH2+]1  76 ± 1  66 ± 1
CCN1CCCC1(C)C>>CC[NH+]1C[CH-]CC1(C)C  74 ± 1  69 ± 1
C=CC12[BH2-][NH+]1/C(=C\CC)OC2>>C=CC12[BH2-]N1/C(=C\CC)[OH+]C2  79 ± 1  51 ± 1
CSC1=CNCN(C)C1(C)C>>CSC1=C[N-]C[NH+](C)C1(C)C  54 ± 1  29 ± 1
C=CCN1CNN=C1CCl>>C=CC[NH+]1CN=N[C-]1CCl  65 ± 1  35 ± 1
C=CCN1CNN=C1CCl>>C=CCN1C=[NH+][N-]C1CCl  63 ± 1  26 ± 1
N/C=C\c1cccs1>>[NH-]/C=C\C1=CCC=[S+]1  88 ± 1  65 ± 2
N/C=C/c1ccc(N)cc1>>N=C1C=CC(/C=C/N)=CC1  82 ± 1  26 ± 1
CSC1=CCCN1N>>CSC1=[N+](N)[CH-]CC1  61 ± 1  26 ± 1
C=C1NCN=NC1(C)CN>>C=C1[N-]C[NH+]=NC1(C)CN  71 ± 1  40 ± 2
CC1=[N+]=C(C)[C@@H]2[BH2-][C@H]12>>CC1=N[C@@H](C)[C@@H]2B[C@H]12  31 ± 1  20 ± 1